[1,4] shift of a group, calculated (gas phase, electronic energies; closed-shell steps only; from a machine-learned potential)

(barrier, reaction energy; kcal/mol)
C=CO/C(=N\N)OC | C=C[NH2+]/N=C(\[O-])OC | 61.0 ± 2.1 | -3.0 ± 0.6
CCC(CN)C1=C(C)C1 | CCC1[C-]=C(C)C[NH2+]C1 | 57.8 ± 0.6 | +37.5 ± 0.7
CNC(O)N(C)N=C=O | CN/C=[N+](C)\N=C(\[O-])O | 33.6 ± 0.6 | -9.4 ± 0.6
COC(O)(C[N+](=O)[O-])SC | COC(O)(CN=O)S(C)=O | 63.8 ± 0.8 | +11.4 ± 0.8
FC12[SH+][BH-]1C21CO1 | FC12[BH-](S)C13C[O+]23 | 28.0 ± 0.8 | +23.8 ± 0.7
O=C(O)/C=[O+]\CC(=O)O | O=C(O)C(O)OCC#[O+] | 13.8 ± 0.4 | +3.6 ± 0.4